Computed reactant, transition state and product (gas phase, no zero-point energy; ±3 kJ/mol)

C#CNN(C)O → C=C=N.CN=O

12
reactant, positions in Å
C 0.69 -0.45 2.15
C 0.94 -0.41 0.97
N 1.12 -0.37 -0.37
N 0.17 0.41 -1.10
C -1.13 -0.24 -1.01
O 0.06 1.71 -0.53
H 0.50 -0.52 3.20
H 2.05 -0.08 -0.65
H -1.47 -0.35 0.02
H -1.05 -1.22 -1.47
H -1.83 0.37 -1.57
H -0.22 1.57 0.39

12
transition state, 115 kJ/mol above the reactant
C 1.31 -1.16 0.87
C 0.08 -1.36 0.67
N -1.08 -0.88 0.38
N -0.67 0.92 0.19
C -0.34 0.92 -1.24
O 0.40 1.19 0.88
H 2.27 -1.62 0.83
H -1.74 -0.86 1.14
H 0.52 0.27 -1.44
H -1.21 0.60 -1.80
H -0.07 1.95 -1.49
H 1.11 0.19 0.90

12
product, -58 kJ/mol relative to the reactant
C 1.30 -1.44 0.77
C 0.00 -1.50 0.57
N -1.18 -1.48 0.26
N -0.64 1.93 0.18
C -0.28 1.45 -1.17
O 0.24 1.78 0.99
H 1.91 -2.30 0.57
H -1.82 -1.78 0.99
H 0.74 1.09 -1.19
H -0.99 0.66 -1.41
H -0.44 2.28 -1.85
H 1.73 -0.54 1.17

Bond lengths, start to saddle to product (Å; atoms in order): N3–N4 1.42, 1.86, 3.46; O6–H12 0.97, 1.23, 2.76; C1–H12 2.83, 1.37, 1.08


OCC/C=C\[CH+]c1ccc(Cl)cc1 → Clc1ccc(C2C=CCC[OH+]2)cc1 (ring closure (ring of 6))

25
reactant, positions in Å
C 0.26 0.33 -0.20
C 0.84 -0.17 -1.38
C 2.12 -0.64 -1.41
C 3.08 -0.71 -0.27
C -1.07 0.75 -0.03
C -1.45 1.22 1.25
C -2.74 1.64 1.49
C -3.67 1.60 0.44
Cl -5.26 2.11 0.72
C -3.31 1.14 -0.84
C -2.03 0.73 -1.07
H 0.89 0.38 0.68
H 0.25 -0.22 -2.28
H 2.46 -1.07 -2.35
H 2.97 0.14 0.40
H 4.09 -0.70 -0.66
H -0.72 1.24 2.05
H -3.05 2.00 2.46
H -4.06 1.13 -1.62
H -1.76 0.37 -2.06
C 2.88 -1.99 0.54
O 1.61 -1.89 1.16
H 2.94 -2.87 -0.11
H 3.68 -2.05 1.28
H 1.45 -2.69 1.67

25
transition state, 29 kJ/mol above the reactant
C 0.59 0.50 -0.10
C 1.12 0.31 -1.44
C 2.34 -0.21 -1.61
C 3.11 -0.73 -0.44
C -0.82 0.64 0.17
C -1.23 1.24 1.37
C -2.57 1.40 1.66
C -3.52 0.94 0.75
Cl -5.18 1.13 1.10
C -3.14 0.34 -0.45
C -1.79 0.19 -0.74
H 1.24 1.01 0.60
H 0.50 0.59 -2.28
H 2.73 -0.35 -2.61
H 3.36 0.08 0.25
H 4.04 -1.19 -0.74
H -0.48 1.58 2.08
H -2.89 1.86 2.58
H -3.90 0.00 -1.14
H -1.50 -0.27 -1.67
C 2.27 -1.76 0.30
O 1.05 -1.12 0.75
H 2.00 -2.59 -0.36
H 2.78 -2.13 1.18
H 0.28 -1.70 0.63

25
product, 24 kJ/mol relative to the reactant
C 0.67 0.48 0.03
C 1.17 0.44 -1.37
C 2.35 -0.11 -1.65
C 3.11 -0.81 -0.56
C -0.79 0.61 0.25
C -1.25 1.27 1.39
C -2.61 1.38 1.63
C -3.51 0.81 0.73
Cl -5.19 0.94 1.02
C -3.06 0.13 -0.40
C -1.70 0.04 -0.64
H 1.24 1.15 0.67
H 0.57 0.92 -2.12
H 2.73 -0.11 -2.66
H 3.55 -0.09 0.14
H 3.93 -1.41 -0.95
H -0.55 1.72 2.08
H -2.99 1.90 2.50
H -3.78 -0.30 -1.09
H -1.35 -0.47 -1.53
C 2.18 -1.73 0.19
O 1.07 -0.90 0.74
H 1.74 -2.47 -0.46
H 2.63 -2.19 1.07
H 0.24 -1.41 0.81

Changing bonds at start, saddle and product (Å; atoms numbered as listed): C1–O22 2.94, 1.88, 1.60